Calculated reaction path (gas phase, electronic energies; from a machine-learned potential, ±0.3 kcal/mol)

CC#CC([O-])O → C#CC.O=C[O-]

11
reactant, positions in Å
C -1.54 0.75 1.00
O -1.33 1.18 2.19
C -0.33 0.12 0.33
C 0.65 -0.41 -0.16
C 1.87 -1.02 -0.70
H -2.37 0.01 0.89
H 1.73 -2.09 -0.88
H 2.15 -0.56 -1.65
H 2.70 -0.90 -0.01
O -1.96 1.85 0.03
H -1.55 1.63 -0.81

11
transition state, 9.1 kcal/mol above the reactant
C -1.80 0.93 1.19
O -1.59 1.29 2.34
C -0.17 0.13 0.23
C 0.80 -0.43 -0.27
C 1.98 -1.10 -0.85
H -2.37 0.02 0.97
H 1.80 -2.16 -1.01
H 2.26 -0.66 -1.81
H 2.85 -1.01 -0.19
O -2.08 1.93 0.21
H -1.63 1.61 -0.57

11
product, -33.2 kcal/mol relative to the reactant
C -1.91 1.22 2.53
O -2.58 1.61 3.50
C 0.08 0.29 -0.37
C 0.79 -0.35 -1.11
C 1.65 -1.12 -2.00
H -1.50 0.18 2.60
H 1.25 -2.12 -2.16
H 1.76 -0.64 -2.97
H 2.65 -1.23 -1.57
O -1.61 1.84 1.47
H -0.56 0.87 0.31

Bond lengths, start to saddle to product (Å; atoms in order): C1–C3 1.52, 2.05, 3.63; O10–H11 0.96, 0.96, 1.84; C3–H11 2.26, 2.22, 1.10